Calculated reactions (gas phase, no zero-point energy; relative to separate molecules; ±3 kJ/mol)

reactant: CCO[OH:1].CSC[C:2](C)=[NH:3]
product: CCO[O:1][C:2](C)(CSC)[NH2:3]
bonds: broken O1–H4; formed O1–C2, H4–N3
barrier: 137 kJ/mol
reaction energy: -67 kJ/mol